Computed reactant, transition state and product (gas phase, electronic energies; ±0.6 kcal/mol)

C=CCNC(S)C(=O)O → C=CC[NH2+]C([S-])C(=O)O ([1,3] hydrogen shift)

18
reactant, positions in Å
N -0.306 -0.009 -0.107
C 0.447 0.821 -0.999
C -0.215 2.179 -1.115
O -1.287 2.459 -0.647
O 0.557 3.055 -1.775
C 0.472 -1.062 0.527
C -0.421 -1.923 1.361
C -0.259 -2.109 2.669
S 0.620 0.052 -2.650
H -0.810 0.558 0.562
H 1.485 0.994 -0.688
H 0.063 3.884 -1.810
H 1.291 -0.669 1.145
H 0.920 -1.657 -0.273
H -1.246 -2.396 0.840
H 0.552 -1.633 3.205
H -0.926 -2.741 3.236
H -0.681 -0.249 -2.745

18
transition state, 25.0 kcal/mol above the reactant
N -0.264 -0.032 -0.292
C 0.595 0.864 -1.113
C 0.041 2.259 -1.045
O -0.983 2.553 -0.478
O 0.815 3.136 -1.688
C 0.472 -1.010 0.522
C -0.480 -1.978 1.147
C -0.586 -2.153 2.462
S 0.314 0.084 -2.738
H -0.942 0.510 0.244
H 1.634 0.853 -0.786
H 0.368 3.990 -1.642
H 1.064 -0.503 1.288
H 1.151 -1.520 -0.164
H -1.098 -2.550 0.466
H 0.023 -1.587 3.154
H -1.277 -2.871 2.879
H -0.592 -0.494 -1.481

18
product, 13.4 kcal/mol relative to the reactant
N -0.234 0.103 -0.132
C 0.641 0.938 -1.062
C -0.060 2.268 -1.143
O -1.170 2.464 -0.699
O 0.678 3.203 -1.735
C 0.481 -1.082 0.412
C -0.474 -2.038 1.041
C -0.485 -2.308 2.345
S 0.714 0.105 -2.625
H -0.660 0.673 0.601
H 1.606 1.055 -0.559
H 0.131 3.997 -1.787
H 1.213 -0.717 1.129
H 0.990 -1.511 -0.452
H -1.170 -2.537 0.376
H 0.208 -1.827 3.024
H -1.175 -3.024 2.764
H -0.981 -0.208 -0.762

Bond lengths, start to saddle to product (Å; atoms in order): S9–H18 1.34, 1.65, 2.54; N1–H18 2.68, 1.32, 1.02


CC(N)N(C)CN → CC=N.CNCN

20
reactant, positions in Å
C -0.413 2.112 0.230
C -0.149 0.681 0.665
N 0.644 0.720 1.879
N 0.493 -0.081 -0.415
C -0.263 -0.027 -1.658
C 0.785 -1.466 -0.054
N -0.321 -2.365 0.247
H 0.511 2.566 -0.129
H -0.770 2.675 1.088
H -1.161 2.174 -0.558
H -1.113 0.221 0.934
H 1.584 1.027 1.654
H 0.722 -0.193 2.305
H -1.325 -0.284 -1.533
H -0.207 0.965 -2.097
H 0.174 -0.729 -2.367
H 1.450 -1.463 0.806
H 1.338 -1.898 -0.886
H -0.958 -2.441 -0.534
H -0.858 -2.051 1.044

20
transition state, 52.8 kcal/mol above the reactant
C -0.885 1.820 0.511
C -0.048 0.660 1.007
N 1.171 1.038 1.626
N 0.590 -0.137 -0.213
C 0.290 0.252 -1.589
C 0.543 -1.599 0.006
N -0.726 -2.240 -0.186
H -0.246 2.559 0.030
H -1.329 2.295 1.384
H -1.688 1.521 -0.166
H -0.680 -0.055 1.545
H 1.522 0.311 0.347
H 1.319 0.514 2.481
H -0.754 0.059 -1.835
H 0.491 1.311 -1.717
H 0.929 -0.315 -2.265
H 0.880 -1.753 1.030
H 1.270 -2.052 -0.667
H -1.053 -2.180 -1.138
H -1.437 -1.869 0.427

20
product, 11.3 kcal/mol relative to the reactant
C -0.977 2.121 1.471
C -0.181 1.264 2.394
N 0.983 0.854 2.087
N 0.205 -0.309 -0.762
C 0.535 0.114 -2.110
C 0.466 -1.721 -0.527
N -0.543 -2.614 -1.061
H -0.387 2.389 0.600
H -1.306 3.024 1.986
H -1.869 1.586 1.143
H -0.654 1.005 3.345
H 0.725 0.234 -0.083
H 1.370 0.282 2.835
H -0.110 -0.395 -2.828
H 0.354 1.182 -2.215
H 1.577 -0.092 -2.391
H 0.513 -1.862 0.552
H 1.430 -2.038 -0.948
H -0.514 -2.619 -2.072
H -1.457 -2.269 -0.798

Bond lengths, start to saddle to product (Å; atoms in order): C2–N4 1.47, 1.59, 3.55; N3–H12 1.01, 1.51, 2.27; N4–H12 2.59, 1.18, 1.01